Loss of formaldehyde, calculated (electronic energies, gas phase; products apart, ions in contact; closed-shell steps only)

reaction energy in kcal/mol
C=C(F)C1(OC)CN1 | C/C(F)=C1\CN1.C=O | 24.2 ± 0.6
C/C=C(\CF)C(Br)(CO)OC | C=O.CC/C(CF)=C(\Br)OC | 21.4 ± 0.8
CCC(C)(C)C(O)SCO | C=O.CCC(C)(C)C(O)S | 20.6 ± 0.7
COCO[S+](C)CC(=O)O | C=O.CO[S+](C)CC(=O)O | 9.7 ± 0.7
C=C=C1SC[C@@](O)(CO)[C@H]1C | C=C=C1SC[C@H](O)[C@H]1C.C=O | 23.1 ± 0.8
C=CCC(CO)OCC | C=CCCOCC.C=O | 21.7 ± 0.4